Isomers, calculated energies in kcal/mol (gas phase, electronic energies; best shapes found; from a machine-learned potential, ±0.6 kcal/mol)

FC1(Br)CCN=CS1 < N[C@@H]1C=C[C@](F)(Br)S1 < F[C@]1(Br)C[C@H]2N[C@H]2S1 < F[C@]1(Br)C[C@H](C=S)N1 < FC1(Br)C[CH-][NH+]=CS1 < F[C@](S)(Br)C[C@@H]1C=N1
0.0, 2.4, 17.0, 19.6, 32.8, 42.4

---

C=NC(C)(C)/C(S)=N/N < C=NC(C)(C)/C([S-])=N/[NH3+] < C=[NH+]C(C)(C)/C([S-])=N/N < CN1S/C(=N\N)C1(C)C < CN1C(C)(C)C1(S)N=N
0.0, 9.3, 10.8, 11.4, 23.8

---

CNC(=O)C(C)(O)CO < COC(C)(CO)C(N)=O < COC(C)(CO)C(=N)O < CO[C@]1(C)CO[C@@]1(N)O
0.0, 6.4, 22.0, 31.6

---

CC(=O)C(=O)CC(Cl)Br < CC(=O)/C(O)=C\C(Cl)Br < C=C(O)C(=O)CC(Cl)Br < C[C@]1(O)O/C1=C/[C@H](Cl)Br
0.0, 6.5, 8.8, 33.9

---

C=C/C=N/c1ccc[nH]1 < C=C/C=N/C1=NCC=C1 < C1=N/C=C/C/C=C\CN=1 < C=C[C]/N=C1/C=CCN1
0.0, 12.9, 49.0, 55.0

---

C[C@H]1CCC[C@H]2P[C@@H]12 < C[C@@H]1C=C[C@H](P)CC1 < C[C@H]1CCC[C@H]1C=P < C[C@H]1CC[C@H]2[C@@H](P)[C@H]21
0.0, 1.0, 6.5, 12.7

---

C[C@H]1CC[C@@H](F)S1 < C[C@H]1C[C@H](CF)S1 < C=CSC(C)CF
0.0, 17.6, 23.0

---

C[C@H]1CC[C@](C)(C#N)S1 < CC(=S)CCC(C)=C=N < C=CC(C)SC(C)=C=N
0.0, 38.6, 44.6

---

CCN1C[C@H](C)C[C@H]1C=N < CCCN1CCCC1C=N < CCCC/C(C=N)=N\CC < C=C(C=N)N(CC)CCC < CCCN(CC)C1=CNC1
0.0, 1.8, 3.3, 15.2, 34.4

---

C=C/C=N/CCl < C=C=CNCCl < C=C[CH-]/[NH+]=C/Cl
0.0, 19.5, 32.8